Isomers by computed energy, kcal/mol (gas phase, no zero-point energy; best shapes found; machine-learned potential, ±0.4 kcal/mol)

CC(=O)[C@@H](C)[C@H]1COCO1 < CC(=O)C(C)COCC=O < C/C=C(/C)OC1COCO1
0.0, 5.8, 15.5